Addition: 10 computed examples (electronic energies, gas phase; relative to separate molecules)

(barrier; kcal/mol)
- C=CC(=O)C[Si](C)(C)C.O=CO → C=CC(O)(C[Si](C)(C)C)OC=O: 11.3 ± 0.8
- CC(=O)/C=C/c1ccncc1.Cl → CC(O)(Cl)/C=C/c1ccncc1: 21.7 ± 0.8
- C=CC(=O)CC#N.[SiH4] → C=CC(CC#N)O[SiH3]: 35.3 ± 0.6
- BO.CC(=O)/C=C/C(=O)O → C/C(O)=C/C(BO)C(=O)O: 36.2 ± 0.7
- BO.CC(=O)/C=C\CN → BOC(C)(O)/C=C\CN: 37.5 ± 0.6
- Br.C=CC(=O)CCC(=O)O → CC(Br)C(=O)CCC(=O)O: 37.9 ± 0.7
- C/C(S)=C/C#N.C1=CCSC=C1 → C/C(S)=C/C(=N)C1C=CSC=C1: 39.5 ± 0.8
- CC(=O)/C=C/OC(C)=O.O → CC(=O)/C=C/OC(C)(O)O: 44.7 ± 0.4
- C=CC(=O)CO.Cl → CC(Cl)C(=O)CO: 45.1 ± 0.5
- C=CC(=O)CC(=O)O.S → O=C(O)CC(=O)CCS: 50.2 ± 0.6